Calculated reactions (gas phase, no zero-point energy; products apart)

reactant: C[S:4](=O)(=O)[CH2:1][O:2][N+:3](=O)[O-]
product: C[S:4](=O)(=O)[N+:3](=O)[O-].[CH2:1]=[O:2]
bonds: broken C1–S4, O2–N3; formed N3–S4
barrier: 39.9 ± 2.1 kcal/mol
reaction energy: -1.0 ± 0.6 kcal/mol

reactant: CS(=O)(=O)[CH2:1][O:2][N+:3](=O)[O-:4]
product: CS(=O)(=O)[CH:1]=[O:2].O=[N:3][OH:4]
bonds: broken C1–H5, O2–N3; formed O4–H5
barrier: 42.3 ± 0.6 kcal/mol
reaction energy: -15.9 ± 0.6 kcal/mol

reactant: O=[N+]([O-])OCS(=O)([CH3:1])=[O:2]
product: O=[N+]([O-])OCS(=O)(=[CH2:1])[OH:2]
bonds: broken C1–H3; formed O2–H3
barrier: 65.7 ± 0.6 kcal/mol
reaction energy: 46.9 ± 0.6 kcal/mol

reactant: O=S(=O)(CO[N+:1](=O)[O-:2])[CH3:3]
product: O=S(=O)(CO[N:1]=O)[CH2:3][OH:2]
bonds: broken N1–O2, C3–H4; formed O2–C3, O2–H4
barrier: 91.9 ± 0.7 kcal/mol
reaction energy: -22.4 ± 0.6 kcal/mol

reactant: C[S:3](=O)(CO[N+:1](=O)[O-:2])=[O:4]
product: C[S:3]1(=O)(CO[N:1]=O)[O:2][O:4]1
bonds: broken N1–O2; formed O2–S3, O2–O4
barrier: 93.8 ± 0.6 kcal/mol
reaction energy: 74.3 ± 0.6 kcal/mol

reactant: CSC(C#N)CC([NH2:1])=[O:2]
product: CSC(C#N)CC(=[NH:1])[OH:2]
bonds: broken N1–H3; formed O2–H3
barrier: 49.8 ± 0.6 kcal/mol
reaction energy: 14.0 ± 0.6 kcal/mol

reactant: NC(=O)C[CH:1](C#[N:2])[S:3][CH3:4]
product: NC(=O)C[CH:1]=C=[NH:2].[S:3]=[CH2:4]
bonds: broken C1–S3, C4–H5; formed N2–H5
barrier: 56.9 ± 0.6 kcal/mol
reaction energy: 50.5 ± 0.6 kcal/mol

reactant: CSC(C#N)[CH2:1]C(N)=[O:2]
product: CSC(C#N)/[CH:1]=C(\N)[OH:2]
bonds: broken C1–H3; formed O2–H3
barrier: 61.3 ± 0.6 kcal/mol
reaction energy: 21.7 ± 0.6 kcal/mol

reactant: CSC(CC(=O)[NH2:3])[C:1]#[N:2]
product: CSC1CC(=O)[NH:3][C:1]1=[NH:2]
bonds: broken N3–H4; formed C1–N3, N2–H4
barrier: 77.2 ± 0.6 kcal/mol
reaction energy: -8.1 ± 0.6 kcal/mol

reactant: CSC(CC([NH2:3])=[O:4])[C:1]#[N:2]
product: CSC1CC(=[NH:3])[O:4][C:1]1=[NH:2]
bonds: broken N3–H5; formed C1–O4, N2–H5
barrier: 83.7 ± 0.6 kcal/mol
reaction energy: 10.4 ± 0.6 kcal/mol

reactant: CSC(C#N)[CH2:1][C:2](=O)[NH2:3]
product: CSC(C#N)[CH3:1].O=[C:2]=[NH:3]
bonds: broken C1–C2, N3–H4; formed C1–H4
barrier: 86.3 ± 0.6 kcal/mol
reaction energy: 14.9 ± 0.6 kcal/mol